Loss of formaldehyde, calculated (gas phase, electronic energies; relative to separate molecules; products apart, ions in contact; closed-shell steps only; machine-learned potential)

reaction energy, barrier in eV
C=[N+]=[N-].NC/C=C/[N+](=O)[O-] | C=O.N#N.NC/C=C/N=O | -2.47 ± 0.03 | 1.38 ± 0.09
C=N[C@](N)(OC)[C@H](C)Br | C/N=C(/N)C(C)Br.C=O | 0.30 ± 0.03 | 1.75 ± 0.03
C[C@](S)(OCO)[C@H](O)Cl | C=O.C[C@@](O)(S)[C@H](O)Cl | 0.49 ± 0.03 | 2.14 ± 0.03
C=CC(N)(F)OC | C/C=C(/N)F.C=O | 0.80 ± 0.02 | 2.23 ± 0.02
C=CCCN=C=[S+]COC | C=CCCN(C)C#[S+].C=O | 0.08 ± 0.03 | 2.87 ± 0.03
C/C(=C\C(C)(C)CO)C(C)O | C/C(=C\C(C)C)C(C)O.C=O | 0.84 ± 0.02 | 4.08 ± 0.02